Calculated reactions, lowest barriers found (gas phase, electronic energies; products apart; closed-shell steps only; machine-learned potential)

From Br[C@]12O[C@H]1S2

| product | reaction energy (kcal/mol) | barrier (kcal/mol) | kind |
|---|---|---|---|
| O=C(Br)C=S | -61.3 ± 0.4 | 2.0 ± 0.3 |  |
| O=CC(=S)Br | -57.0 ± 0.4 | 3.0 ± 0.3 |  |

From CN(O)CC([SiH3])[SiH2]CN

| product | reaction energy (kcal/mol) | barrier (kcal/mol) | kind |
|---|---|---|---|
| C=NCC([SiH3])[SiH2]CN.O | -20.1 ± 0.6 | 61.3 ± 0.6 | loss of water |
| CN(CO)C([SiH3])[SiH2]CN | -24.0 ± 0.6 | 80.9 ± 0.8 |  |
| CC([SiH3])[SiH2]CN.CN=O | +24.2 ± 0.6 | 107.6 ± 0.6 |  |
| C.NC[SiH2]C([SiH3])CN=O | +21.4 ± 0.6 | 108.2 ± 0.7 | loss of methane |